Retro-[4+2] cycloaddition, calculated barrier and reaction energy (gas phase, no zero-point energy; products apart; closed-shell steps only)

barrier, reaction energy in eV
- C=CN1C(N=C)=CCOC1C → C=C/N=C(/C=C)N=C.CC=O: 1.69 ± 0.04, 0.78 ± 0.04
- CC(=O)C1=NOCNO1 → C=N.CC(=O)C(=O)N=O: 1.80 ± 0.09, 0.43 ± 0.09
- CC1=C=C[C@@H](F)[C@@H](ON)N1 → C#CC(C)=N.NO/C=C\F: 2.07 ± 0.03, 0.82 ± 0.03
- FC1=CNCNC1=S → C=N.N=CC(F)=C=S: 2.74 ± 0.02, 2.54 ± 0.03
- CN1CC(Br)=NCN1 → C=NC(=C)Br.CN=N: 2.28 ± 0.03, 1.70 ± 0.02
- CC1=NCC(F)ON1 → C=NC(C)=N.O=CF: 1.29 ± 0.03, -0.61 ± 0.03